Loss of acetylene, calculated (gas phase, electronic energies; products apart; closed-shell steps only; machine-learned potential)

(barrier, reaction energy; eV)
C=CN1C(C)=C1C(=C)O → C#C.C=C(O)C1=NC1C: 1.96 ± 0.03, 0.25 ± 0.03
C=CN1C(C)=C1C(=C)O → C#C.C=C(O)C1N=C1C: 2.00 ± 0.03, 0.23 ± 0.03
C#C[C@@]1(CC)N=NC[C@H]1OC → C#C.CCC1=NN=CC1OC: 2.47 ± 0.03, 0.88 ± 0.03
C=CC(F)(BC)C=C → C#C.CB/C(F)=C\C: 2.56 ± 0.02, 1.47 ± 0.02
C=CO/C=N/C(C)(C)F → C#C.CC(C)(F)NC=O: 2.57 ± 0.03, 0.90 ± 0.03
C=COC(=C)CO → C#C.CC(=O)CO: 2.66 ± 0.01, 0.72 ± 0.01
C=CC(F)(BC)C=C → C#C.CB/C(F)=C/C: 2.86 ± 0.02, 1.28 ± 0.02
C=CC(CC)(C[SiH3])N=C → C#C.CC/C(C[SiH3])=N/C: 2.97 ± 0.03, 1.39 ± 0.03
C=CC(C)(C=N)CC → C#C.CC/C(C)=C\N: 3.16 ± 0.03, 1.70 ± 0.02
C=CC/C(C)=C(/C)OC → C#C.C=C(C)C(C)OC: 3.18 ± 0.02, 1.66 ± 0.02
C=CC(=S)C(=C)C(C)(C)Br → C#C.CC(=C=S)C(C)(C)Br: 3.21 ± 0.03, 1.70 ± 0.03
C=CC(C=C)=NCC → C#C.CC=C=NCC: 3.40 ± 0.02, 2.00 ± 0.02